Easiest reactions found, calculated (gas phase, no zero-point energy; machine-learned potential, ±0.6 kcal/mol)

reaction, barrier, reaction energy (kcal/mol)
CC1=C(Cl)C(=O)C1P -> C/C(=C/P)C(Cl)=C=O | 28.3 | 10.2
CC1=C(Cl)C(=O)C1P -> C[C@]12P[C@H]1C(O)=C2Cl | 53.6 | 20.8
CC1=C(Cl)C(=O)C1P -> C/C(C=P)=C(\Cl)C=O | 63.6 | 1.1
CC1=C(Cl)C(=O)C1P -> CC1=C(Cl)C(O)=C1P | 92.2 | 43.0